Computed reactions, easiest found (gas phase, no zero-point energy; products apart; closed-shell steps only; from a machine-learned potential)

C=C(C)P/C=C/C
→ C/C=C/P=C(C)C: energy change -4.0 ± 0.5 kcal/mol, activation energy 56.2 ± 0.5 kcal/mol
→ C=CC1PC1(C)C: energy change -1.2 ± 0.5 kcal/mol, activation energy 60.1 ± 0.5 kcal/mol
→ C#CC.CCC=P: energy change +39.0 ± 0.5 kcal/mol, activation energy 64.7 ± 0.5 kcal/mol
→ C=C1CC(C)CP1: energy change -17.4 ± 0.5 kcal/mol, activation energy 66.3 ± 2.1 kcal/mol